Calculated relative energies of isomers, kJ/mol (gas phase, electronic energies; best shapes found)

| isomer | energy |
|---|---|
| C/C=C1/SC1(N)CC | 0 |
| CCC(N)=C=C(C)S | 44 ± 2 |
| CC#CC(N)(S)CC | 59 ± 2 |
| CC#CC([NH3+])([S-])CC | 144 ± 2 |

| isomer | energy |
|---|---|
| C=PC(CC(=O)S)C(=O)C=O | 0 |
| O=CC(=O)C1C=C(S)OCP1 | 37 ± 3 |
| C=PC(/C=C(\O)S)C(=O)C=O | 72 ± 3 |
| O=CC(=O)C(C=C=S)PCO | 111 ± 3 |
| O=C=COC1(S)C=CPCO1 | 161 ± 3 |
| O=C=C([O-])C1CC(=[SH+])OCP1 | 266 ± 9 |

| isomer | energy |
|---|---|
| CO[C@@H]1CNC(=O)[C@H]1C | 0 |
| CO[C@@H]1CN=C(O)[C@H]1C | 51 ± 3 |
| CCC(CN=C=O)OC | 53 ± 3 |

| isomer | energy |
|---|---|
| C=CC(N=C)=C1C=C1 | 0 |
| C#C/C(=N\C)C1=CC1 | 33 ± 2 |
| C=C=C(N=C)C1=CC1 | 37 ± 2 |

| isomer | energy |
|---|---|
| O=C(S)/C=C\NSCO | 0 |
| O=C(S)[C@@H]1N[C@@H]1SCO | 62 ± 3 |
| OCSC1C=C(S)ON1 | 181 ± 3 |

| isomer | energy |
|---|---|
| CC1=CN=CC1 | 0 |
| C/C=C1\CC=N1 | 114 ± 2 |
| C=CN=C=CC | 122 ± 2 |
| CC#C/N=C/C | 141 ± 2 |
| C=CC1=NC1C | 148 ± 2 |